Isomers, calculated energies in kcal/mol (electronic energies, gas phase; best shapes found; ±0.6 kcal/mol)

| isomer | energy |
|---|---|
| CC(C)(CBr)C(=O)CO | 0 |
| CC(C)(CBr)/C(O)=C\O | 16 |
| CC(C)(CBr)C1(O)CO1 | 19 |